[1,3] hydrogen shift, calculated reaction energy (electronic energies, gas phase; closed-shell steps only; from a machine-learned potential, ±0.6 kcal/mol)

(reaction energy; kcal/mol)
CCC(N)/N=C(/O)OC(C)C | CCC(N)NC(=O)OC(C)C | -20.3
CN=C=C=CP | CN=C=CC=P | -18.6
CCC/C=C(\CC)NS | CCCC/C(CC)=N/S | -7.4
CC1=NCNNC1=O | C=C1NCNNC1=O | +6.5
CC(=O)CC(O)P | C=C(O)CC(O)P | +12.2
O=C(O)[C@@H]1CO[C@H](F)N1 | OC(O)=C1COC(F)N1 | +24.4